Calculated reactions (electronic energies, gas phase; ±0.6 kcal/mol)

reaction, barrier (kcal/mol)
CN(C)C(C)(O)P1CC1 -> CC(=O)P1CC1.CNC | 33
CN(C)C(C)(O)P1CC1 -> C1CP1.CC(=O)N(C)C | 49
CN(C)C(C)(O)P1CC1 -> C=C(N(C)C)P1CC1.O | 50
CN(C)C(C)(O)P1CC1 -> C.CN(C)C(=O)P1CC1 | 70